Loss of hydrogen bromide, calculated barrier and reaction energy (gas phase, electronic energies; products apart; closed-shell steps only; from a machine-learned potential, ±0.7 kcal/mol)

(barrier, reaction energy; kcal/mol)
C/N=C(/NC(=N)Br)C(F)Cl | Br.C/N=C(/N=C=N)C(F)Cl | 35 | 21
OB1S[C@@]2(Br)CCC[C@@H]12 | Br.OB1SC2=C1CCC2 | 47 | 34
OB1S[C@@]2(Br)CCC[C@@H]12 | Br.OB1SC2=CCCC12 | 51 | 31
CC1(Br)C=CO1 | Br.C=C1C=CO1 | 52 | 22
CN=C=C(Br)C(C)C | Br.C=NC#CC(C)C | 60 | 27
N[C@@]([SiH3])(OCO)[C@H](Cl)CBr | Br.C=C(Cl)C(N)([SiH3])OCO | 66 | 23